Calculated reactions, lowest barriers found (gas phase, no zero-point energy; relative to separate molecules; ±0.03 eV)

reaction, reaction energy, barrier (eV)
C=C(C)F.c1ccncc1 -> C[C@@]1(F)C[C@H]2C=C[C@@H]1C=N2 | -0.27 | 1.46
C=C(C)F.c1ccncc1 -> C[C@@]1(F)C[C@@H]2C=C[C@H]1N=C2 | -0.25 | 1.47
C=C(C)F.c1ccncc1 -> C=C(F)CC1CC=CC=N1 | 0.38 | 2.26
C=C(C)F.c1ccncc1 -> C=C(F)CC1C=CN=CC1 | 0.43 | 2.29
C=C(C)F.c1ccncc1 -> C=C(F)CC1C=NC=CC1 | 0.46 | 2.30
C=C(C)F.c1ccncc1 -> C=C(F)CC1C=CC=NC1 | 0.45 | 2.35